Calculated barriers for different R in [R]CSSCCC=C (gas phase, electronic energies; products apart; closed-shell steps only; lowest routes found; machine-learned potential, ±0.03 eV)

R = dihydroxyboryl: C=CCCSSCB(O)O → C=CCC=S.OB(O)CS

| R | barrier relative to R = H (eV) | reaction energy (eV) |
|---|---|---|
| carbamoyl | 0.14 | 1.25 |
| H | 0.00 | 1.24 |
| dihydroxyboryl | 0.01 | 1.25 |
| trifluoromethyl | 0.08 | 1.18 |
| amino | 0.05 | 1.30 |
(R = H: 3.11 eV)